Calculated reactions, lowest barriers found (gas phase, electronic energies; products apart; machine-learned potential, ±0.6 kcal/mol)

{"reactant": "CN1COCSP1N", "reactions_kcal_mol": [{"product": "CNCOCSP=N", "reaction_energy": 25, "barrier": 48}, {"product": "CN(COCS)P=N", "reaction_energy": 21, "barrier": 49}, {"product": "C=S.CN(CO)P=N", "reaction_energy": 38, "barrier": 52}]}